Lowest calculated barriers found (electronic energies, gas phase; products apart; machine-learned potential)

# COC1C(=N)C1(C)C

| product | barrier (kJ/mol) | reaction energy (kJ/mol) |
|---|---|---|
| C=C(C)C(=N)COC | 173 ± 2 | -103 ± 2 |
| CNC(C=O)=C(C)C | 219 ± 9 | -151 ± 2 |
| C=[O+][CH-]C(=N)C(C)C | 279 ± 9 | 56 ± 2 |
| COC(C=N)=C(C)C | 301 ± 2 | -103 ± 2 |
| COCC(C)(C)C#N | 316 ± 2 | -169 ± 2 |


# CCCSC(Cl)C(C)(O)O

| product | barrier (kJ/mol) | reaction energy (kJ/mol) |
|---|---|---|
| CCCSC(Cl)C(C)=O.O | 194 ± 3 | 47 ± 3 |
| CC(=O)O.CCCSCCl | 298 ± 3 | -5 ± 3 |
| C=CC.CC(O)(O)C(S)Cl | 324 ± 3 | 96 ± 3 |
| CCCO[C@](C)(O)[C@@H](S)Cl | 345 ± 3 | 39 ± 3 |
| C.CCCSC(Cl)C(=O)O | 349 ± 3 | 9 ± 3 |


# CC[C@](C)(SCF)[C@H](S)OC

| product | barrier (kJ/mol) | reaction energy (kJ/mol) |
|---|---|---|
| CCC(C)(C=S)SCF.CO | 146 ± 3 | 67 ± 3 |
| CCC(C)SCF.COC=S | 336 ± 3 | 39 ± 3 |